Computed reactions and their energies (gas phase, electronic energies; relative to separate molecules; ±4 kJ/mol)

**CC1(N)C=CN1.FC1=CC(F)O1**
→ C[C@]1(N)N=C[C@@H]1[C@@H]1[C@@H](F)O[C@H]1F: energy change -199 kJ/mol